Calculated reaction path (gas phase, electronic energies; machine-learned potential, ±0.6 kcal/mol)

FC1(Br)ON2OC=C21 → O=CC1=NOC1(F)Br (ring opening)

Reactant (Å):
F 1.25 -1.47 0.12
C 0.91 -0.35 -0.53
Br 2.44 0.20 -1.57
O -0.24 -0.53 -1.34
N -0.88 0.68 -0.79
O -1.85 0.32 0.34
C -0.79 0.34 1.18
C 0.17 0.67 0.26
H -0.88 0.15 2.23

Transition state (Å), 0.9 kcal/mol above it:
F 1.16 -1.50 0.08
C 0.91 -0.35 -0.54
Br 2.49 0.16 -1.51
O -0.21 -0.45 -1.44
N -0.87 0.64 -0.84
O -1.90 0.21 0.48
C -0.79 0.35 1.19
C 0.14 0.67 0.23
H -0.79 0.27 2.26

Product (Å), at -71.8 kcal/mol:
F 0.96 -1.84 -0.53
C 0.74 -0.55 -0.75
Br 2.41 0.40 -0.69
O 0.01 -0.32 -1.95
N -1.02 0.34 -1.16
O -1.82 1.02 1.60
C -0.76 0.52 1.33
C -0.40 0.12 -0.04
H 0.01 0.32 2.09

Changing bonds at start, saddle and product (Å; atoms numbered as listed): N5–O6 1.53, 1.73, 2.96


C#CC(=C=S)OC(=O)F → C#CC#CSOC(=O)F ([3,3] sigmatropic shift)

Reactant (Å):
O -2.44 -0.22 0.72
C -2.04 -0.30 -0.39
F -2.80 -0.52 -1.44
O -0.79 -0.19 -0.83
C 0.21 0.05 0.12
C 1.51 0.15 -0.43
C 2.62 0.23 -0.89
C 0.02 0.18 1.43
S 0.01 0.37 2.97
H 3.60 0.30 -1.30

Transition state (Å), 42.4 kcal/mol above it:
O -2.27 -0.14 1.17
C -1.91 -0.24 -0.03
F -2.93 -0.46 -0.84
O -0.81 -0.16 -0.58
C 0.77 0.16 0.41
C 1.70 0.15 -0.60
C 2.51 0.15 -1.49
C 0.45 0.26 1.64
S -0.85 0.21 2.55
H 3.23 0.14 -2.27

Product (Å), at 20.0 kcal/mol:
O -2.51 -0.17 1.16
C -2.57 -0.33 -0.15
F -3.85 -0.53 -0.44
O -1.72 -0.32 -0.97
C 1.24 0.20 0.33
C 2.40 0.26 -0.38
C 3.43 0.32 -1.01
C 0.19 0.14 0.95
S -1.06 0.11 2.02
H 4.34 0.37 -1.56

Bond lengths, start to saddle to product (Å; atoms in order): O4–C5 1.40, 1.90, 3.27; O1–S9 3.37, 2.01, 1.70